[1,5] shift of a group, calculated (gas phase, electronic energies; closed-shell steps only; from a machine-learned potential)

(barrier, reaction energy; kcal/mol)
F[C@H]1CS[C@H]2C=C2C1=S>>FC1CSSC1=C1C=C1  44.6 ± 0.7  0.1 ± 0.7
CC(O)/C(Br)=C(S)\N=C\N>>C/C=C(Br)\C(S)=N/C(N)O  51.3 ± 0.7  5.8 ± 0.7
C[S+](/C=C/C#N)O[B-](F)(F)F>>C[S+]([CH-]C(F)C#N)OB(F)F  45.3 ± 0.8  33.8 ± 0.8
CO/C(C)=C(\C=O)C(C)C>>CO/C=C(\C(C)=O)C(C)C  57.6 ± 0.4  -4.5 ± 0.4
C/C(CN)=C(\C)N=S>>C=C(C)/C(C)=N\SN  22.1 ± 2.1  -14.1 ± 2.1
C=C(Cl)C1(C#CC(F)=S)CC1>>C=C(Cl)C1=C=C=C(F)SCC1  51.1 ± 2.1  8.0 ± 0.8